Calculated reaction energies (gas phase, electronic energies; products apart; closed-shell steps only; machine-learned potential, ±0.8 kcal/mol)

reactant: CCC(F)(CCO)CNOC
product: CCC(F)(C=N)CCO.CO
reaction energy: -19.4 kcal/mol

reactant: CCC(F)(CCO)CNOC
product: C=CC(F)(CC)CNOC.O
reaction energy: 13.2 kcal/mol

reactant: CCC(F)(CCO)CNOC
product: CO[C@@H](C)[C@](F)(CN)CCO
reaction energy: -31.9 kcal/mol